Dissociation, calculated (electronic energies, gas phase; products in contact; machine-learned potential)

reaction energy in kcal/mol
CC(NO)NC(C)(C)Cl>>CC(C)=[NH+]C(C)NO.[Cl-]  8.7 ± 0.6
C[C@@](N)(S)[C@@](N)(F)Cl>>CC(N)(S)C(=[NH2+])F.[Cl-]  27.9 ± 0.6
CCC(Cl)NCCCN>>CC/C=[NH+]/CCCN.[Cl-]  6.8 ± 0.6
NC(F)(Br)/C=C/O>>[Br-].[NH2+]=C(F)/C=C/O  -2.9 ± 0.5
CC1=C(ON=S)NC(O)O1>>CC1=C([O-])NC(O)O1.N#[S+]  -16.9 ± 2.1
CCN(N)SN>>CCN=[NH2+].N[S-]  31.1 ± 2.0
CCC(=C(N)N)C(Br)CC>>CC/C=C(/CC)C(N)=[NH2+].[Br-]  -1.9 ± 0.8
CC(=C=S)OO>>CC(=O)C#[S+].[OH-]  3.8 ± 2.0